Isomers, calculated energies in kcal/mol (gas phase, electronic energies; best shapes found; machine-learned potential, ±0.6 kcal/mol)

| isomer | energy |
|---|---|
| CC(Br)C=C=O | 0.0 |
| O=C1CC(Br)C1 | 0.8 |
| OC1=CC(Br)C1 | 12.4 |

| isomer | energy |
|---|---|
| CC1C(=S)C(F)=C1C=N | 0.0 |
| C=C/C(C=N)=C(/F)C=S | 2.0 |
| C/C=C(\C=N)C(F)=C=S | 11.6 |
| C[C@]12C(=S)[C@]1(F)/C2=C/N | 29.9 |
| CC1=C(S)C(F)=C1C=N | 35.8 |

| isomer | energy |
|---|---|
| COC(=O)[C@H](C)[C@H](C)N | 0.0 |
| COC(=O)CCC(C)N | 0.1 |
| CO[C@]1(O)C[C@@H]1[C@H](C)N | 37.5 |

| isomer | energy |
|---|---|
| CCc1c(C)c(C)cn1C | 0.0 |
| CCC1=NC(C)C(C)=C1C | 1.3 |
| CCC1(C)N=CC(C)=C1C | 3.8 |
| CC1=C(C)C2(CC2)N(C)C1 | 34.3 |
| C=[N+]1CC(C)=C(C)[C-]1CC | 42.8 |